Computed reactions and their energies (gas phase, electronic energies; reactants and products apart; from a machine-learned potential, ±0.8 kcal/mol)

NC1=C[CH:1]=N[CH2:2]1.N[C:3]1=[C:4](Cl)SN1>>NC1=C[C@H:1]([C@:4]2(Cl)SN[C@H:3]2N)N=[CH:2]1
broken C2–H5; formed C1–C4, H5–C3
reaction energy -25 kcal/mol

C1=NCC([NH2:1])=[CH:2]1.N[C:3]1=[C:4](Cl)SN1>>N[C@@H:3]1NS[C@@:4]1(Cl)[C@@H:2]1C=NCC1=[NH:1]
broken N1–H5; formed C2–C4, H5–C3
reaction energy -23 kcal/mol

Cl[C:4]1=C([NH2:3])NS1.N[C:1]1=[CH:2]C=NC1>>N[C@@H:1]1CN=C[C@H:2]1[C@:4]1(Cl)SNC1=[NH:3]
broken N3–H5; formed C1–H5, C2–C4
reaction energy -22 kcal/mol

NC1=C[CH:1]=[N:2]C1.NC1=[C:4](Cl)S[NH:3]1>>NC1=C[CH2:1][N:2]([C:4]2(Cl)S[N:3]=C2N)C1
broken N3–H5; formed C1–H5, N2–C4
reaction energy -23 kcal/mol


C/C([NH2:1])=[N:2]\C(C)(C)C>>CC(=[NH:1])[NH:2]C(C)(C)C
broken N1–H3; formed N2–H3
reaction energy -5 kcal/mol

C[C:2](C)(/N=C(/N)[CH3:1])[CH3:3]>>C[C:2](C)=NC(N)=[CH2:1].[CH4:3]
broken C1–H4, C2–C3; formed C3–H4
reaction energy 20 kcal/mol

CC(C)(C)/N=[C:2](\[CH3:1])[NH2:3]>>CC(C)(C)N=[C:2]=[NH:3].[CH4:1]
broken C1–C2, N3–H4; formed C1–H4
reaction energy 14 kcal/mol